Isomers, calculated energies in kcal/mol (gas phase, no zero-point energy; best shapes found; machine-learned potential)

C=C(N)CCO[SiH](C)O < CCO[SiH](C)CC(N)=O < C[SiH](C)OCCC(N)=O < C[Si@@H]1C[C@](N)(O)CCO1 < C=C[C@@](N)(O)C[Si@@H](C)O < C[Si@@H]1[CH-][C@]([NH3+])(O)CCO1
0, 5 ± 1, 6 ± 1, 15 ± 1, 24 ± 1, 76 ± 1

BC(=C)/C(C=N)=C\C < BC(=C)C1=CNC1C < BC(C)=C=CNC=C < [BH2-]=C(C)C1=C(C)[NH+]=C1
0, 15 ± 1, 20 ± 1, 50 ± 2

C[SiH](Br)Br < BrC[SiH2]Br < [SiH3]C(Br)Br
0, 39 ± 1, 79 ± 1

CC1=C[C@@H](O)N2CC[C@H]1C2 < CC1=C[C@@H](O)N2CC[C@@H]1C2 < C/C(=C/C=O)C1CCNC1 < CC(=C=CO)C1CCNC1 < C=NCC(C)C(C)=C=CO < C=NCCCC(C)=C=CO
0, 1 ± 1, 8 ± 1, 32 ± 1, 41 ± 1, 43 ± 1